Retro-[2+2] cycloaddition: 12 computed examples (gas phase, electronic energies; products apart; closed-shell steps only)

reaction energy, barrier in kcal/mol
- COCC1(CF)CPS1 → C=C(CF)COC.P=S: 29.9 ± 0.6, 42.7 ± 0.7
- CC1N=C(Br)C1=O → CC=C=O.N#CBr: 13.3 ± 0.5, 44.2 ± 0.5
- CNOC1(O)CCO1 → C=C(O)ONC.C=O: 23.0 ± 0.6, 41.8 ± 0.6
- C=C=NC1(CC)CN(O)O1 → C=C=NC(=O)CC.C=NO: -31.6 ± 0.7, 34.3 ± 2.1
- C[C@H]1O[C@H](N)[C@@H]1F → CC=O.N/C=C\F: 11.2 ± 0.5, 43.8 ± 0.5
- C[C@H]1O[C@@]2(CS2)S1 → CC=O.S=C1CS1: 7.6 ± 0.5, 35.5 ± 0.5
- FCC=C=C=C1NCO1 → C=O.N=C=C=C=CCF: 10.8 ± 0.6, 42.9 ± 0.8
- C[C@H]1CN2CN[C@H]2[C@@H]1C(=O)Cl → C=N.C[C@H]1CN=C[C@@H]1C(=O)Cl: 4.4 ± 0.8, 53.0 ± 2.1
- CC(=O)C1(C)OCO1 → C=O.CC(=O)C(C)=O: -1.7 ± 0.4, 36.1 ± 0.3
- FC1(CBr)CN=N1 → C=C(F)CBr.N#N: -56.9 ± 0.5, 29.1 ± 2.1
- COC1(C(C)=O)C=NO1 → C#N.COC(=O)C(C)=O: -52.6 ± 0.6, 36.5 ± 2.1
- PCC1NSC1=S → N=CCP.S=C=S: -15.5 ± 0.5, 47.5 ± 2.1